Computed activation energies (electronic energies, gas phase; machine-learned potential)

Reactions of N#C/N=C\C=S

| product | barrier (kcal/mol) | kind |
|---|---|---|
| C1=NC=CSN=1 | 38.0 ± 2.0 | ring closure (ring of 6) |
| N#CN1C=CS1 | 51.1 ± 2.0 | ring closure (ring of 4) |
| C1=N[C@@H]2S[C@@H]2N=1 | 60.6 ± 0.4 |  |
| N=C=NC=C=S | 62.6 ± 0.5 | [1,5] hydrogen shift |
| N#C[N-]CC#[S+] | 62.6 ± 0.5 | [1,2] hydrogen shift |
| N#CN=C=CS | 66.5 ± 2.0 | [1,3] hydrogen shift |